Isomers by computed energy, kcal/mol (gas phase, no zero-point energy; best shapes found; from a machine-learned potential, ±0.7 kcal/mol)

CC(=S)N1NSC(C)=C1C  0.0
C=C1C(C)SNN1C(C)=S  4.3
CC(=S)N1NS[C@H]2C[C@]21C  9.0
CC(=S)NNSC1C=C1C  39.4
C=C1CC1SN/N=C(\C)S  39.5